Computed activation energies (gas phase, electronic energies; relative to separate molecules; from a machine-learned potential, ±0.5 kcal/mol)

reaction, barrier (kcal/mol)
O=CCCl.O=CO >> O=COC(O)CCl  10
O=CCCl.O=CO >> OC(O)O/C=C/Cl  38
O=CCCl.O=CO >> O[C@H]1O[C@H](CCl)O1  40
O=CCCl.O=CO >> O=C(CCl)OCO  55